Easiest reactions found, calculated (electronic energies, gas phase; reactants and products apart; closed-shell steps only)

{
 "reactant": "CC/C(C)=C(/C=O)NO",
 "reactions_kcal_mol": [
  {
   "product": "C=C(CC)/C(=C\\O)NO",
   "barrier": 32,
   "reaction_energy": 9,
   "error": 1,
   "type": "[1,5] hydrogen shift"
  },
  {
   "product": "C/C=C(/C)C(=N)C=O.O",
   "barrier": 50,
   "reaction_energy": -26,
   "error": 2,
   "type": "loss of water"
  },
  {
   "product": "CC[C@@]1(C)O[C@@H](O)C1=N",
   "barrier": 58,
   "reaction_energy": -30,
   "error": 2
  },
  {
   "product": "C=C(CC)C(=N)C=O.O",
   "barrier": 58,
   "reaction_energy": -25,
   "error": 1,
   "type": "loss of water"
  },
  {
   "product": "CCC(C)=C=CO.N=O",
   "barrier": 61,
   "reaction_energy": 51,
   "error": 1
  }
 ]
}

{
 "reactant": "C/N=C(/C)CC(=N)O",
 "reactions_kcal_mol": [
  {
   "product": "C/N=C(/C)CC(N)=O",
   "barrier": 35,
   "reaction_energy": -11,
   "error": 1,
   "type": "[1,3] hydrogen shift"
  },
  {
   "product": "C=C(C)NC.N#CO",
   "barrier": 58,
   "reaction_energy": 31,
   "error": 1
  },
  {
   "product": "C=C(CC(=N)O)NC",
   "barrier": 66,
   "reaction_energy": 2,
   "error": 1,
   "type": "[1,3] hydrogen shift"
  },
  {
   "product": "C=NC(=C)C.N=CO",
   "barrier": 71,
   "reaction_energy": 28,
   "error": 1
  },
  {
   "product": "C=C(N)O.C=C=NC",
   "barrier": 73,
   "reaction_energy": 43,
   "error": 1
  }
 ]
}

{
 "reactant": "C=C(C)P(C)#[N+][S-]",
 "reactions_kcal_mol": [
  {
   "product": "C=C1CSNP1C",
   "barrier": 47,
   "reaction_energy": -28,
   "error": 2
  },
  {
   "product": "C#CC.C/P=N\\S",
   "barrier": 50,
   "reaction_energy": 27,
   "error": 2
  },
  {
   "product": "C=C(C)/P=[N+](/C)[S-]",
   "barrier": 54,
   "reaction_energy": -2,
   "error": 2,
   "type": "[1,2] shift of a group"
  },
  {
   "product": "C=C(C)/P=[N+](\\C)[S-]",
   "barrier": 56,
   "reaction_energy": 2,
   "error": 2,
   "type": "[1,2] shift of a group"
  }
 ]
}

{
 "reactant": "CC(=O)[C@@H](O)[C@@H]1SC12OCO2",
 "reactions_kcal_mol": [
  {
   "product": "C=O.CC(=O)[C@@H](O)[C@@H]1SC1=O",
   "barrier": 39,
   "reaction_energy": -1,
   "error": 1,
   "type": "retro-[2+2] cycloaddition"
  },
  {
   "product": "CC(=O)C(O)C(S)=C1OCO1",
   "barrier": 42,
   "reaction_energy": -2,
   "error": 1
  },
  {
   "product": "CC(=O)C(O)C(=S)C1OCO1",
   "barrier": 42,
   "reaction_energy": 3,
   "error": 1
  },
  {
   "product": "CC(=O)[C@@H](O)[C@H]1OCOC1=S",
   "barrier": 59,
   "reaction_energy": -30,
   "error": 1
  },
  {
   "product": "C/C(O)=C(\\O)C1SC12OCO2",
   "barrier": 74,
   "reaction_energy": 10,
   "error": 1,
   "type": "[1,3] hydrogen shift"
  },
  {
   "product": "CC(=O)/C=C1/SC12OCO2.O",
   "barrier": 80,
   "reaction_energy": 17,
   "error": 1,
   "type": "loss of water"
  }
 ]
}

{
 "reactant": "C=CNN.N=C=CC(N)S",
 "reactions_kcal_mol": [
  {
   "product": "C[C@@H](NN)[C@@H](C#N)[C@H](N)S",
   "barrier": 14,
   "reaction_energy": -45,
   "error": 1,
   "type": "addition"
  },
  {
   "product": "NN[C@@H]1C/C(=C\\[C@H](N)S)N1",
   "barrier": 22,
   "reaction_energy": -21,
   "error": 1,
   "type": "[2+2] cycloaddition"
  },
  {
   "product": "N.N#C[C@@H](CC=N)[C@@H](N)S",
   "barrier": 33,
   "reaction_energy": -57,
   "error": 1
  }
 ]
}

{
 "reactant": "C=C/C=C(C)\\C(=C/C)CO",
 "reactions_kcal_mol": [
  {
   "product": "CC1=C(CO)C(C)CC=C1",
   "barrier": 34,
   "reaction_energy": -18,
   "error": 1,
   "type": "ring closure (ring of 6)"
  }
 ]
}

{
 "reactant": "N[C@@H]1CC[C@H]1C(=O)C(=O)O",
 "reactions_kcal_mol": [
  {
   "product": "C=CC(N)/C=C(\\O)C(=O)O",
   "barrier": 61,
   "reaction_energy": 2,
   "error": 2
  },
  {
   "product": "O=C1[C@@H]2CC[C@H]2NC1(O)O",
   "barrier": 62,
   "reaction_energy": 28,
   "error": 1
  },
  {
   "product": "O.O=C1N[C@@H]2CC[C@H]2C1=O",
   "barrier": 69,
   "reaction_energy": 30,
   "error": 1,
   "type": "loss of water"
  },
  {
   "product": "CCC(C=N)C(=O)C(=O)O",
   "barrier": 92,
   "reaction_energy": -6,
   "error": 1
  }
 ]
}

{
 "reactant": "C/C=N/C(C)(O)C(=O)CC",
 "reactions_kcal_mol": [
  {
   "product": "CC=N.CCC(=O)C(C)=O",
   "barrier": 45,
   "reaction_energy": 17,
   "error": 1
  },
  {
   "product": "C/C=N/[C@@]1(C)O[C@]1(O)CC",
   "barrier": 50,
   "reaction_energy": 19,
   "error": 1
  },
  {
   "product": "C=C(/N=C/C)C(=O)CC.O",
   "barrier": 72,
   "reaction_energy": 19,
   "error": 1,
   "type": "loss of water"
  },
  {
   "product": "C=C(O)/N=C/C.CCC=O",
   "barrier": 83,
   "reaction_energy": 31,
   "error": 1
  },
  {
   "product": "C.C/C=N/C(=O)C(=O)CC",
   "barrier": 94,
   "reaction_energy": 13,
   "error": 1,
   "type": "loss of methane"
  }
 ]
}